Easiest reactions found, calculated (electronic energies, gas phase; reactants and products apart; closed-shell steps only; from a machine-learned potential)

**C#CC(F)N=C.CCC1OC1=S**

| product | reaction energy (kcal/mol) | barrier (kcal/mol) |
|---|---|---|
| C=N[C@H](F)C1=CSC(=O)[C@@H]1CC | -90 ± 1 | 25 ± 1 |

**F[C@H]1N=C[C@@H]2C[C@H]1C=N2**

| product | reaction energy (kcal/mol) | barrier (kcal/mol) |
|---|---|---|
| F/C=N/[C@@H]1[C@@H]2CC=CN21 | 28 ± 1 | 46 ± 1 |
| F[C@H]1N[C][C@@H]2C[C@H]1C=N2 | 35 ± 1 | 82 ± 1 |
| F[C@H]1N=C[C@@H]2C[C@]13CN23 | 59 ± 1 | 99 ± 2 |

**CCC1=C(CC(C)C)CC=C1**

| product | reaction energy (kcal/mol) | barrier (kcal/mol) |
|---|---|---|
| C=C1CC=CC1CC.C=CC | 33 ± 1 | 64 ± 1 |